Calculated reactions, lowest barriers found (gas phase, no zero-point energy; products apart; closed-shell steps only; machine-learned potential)

From C=CC(CO)(CCBr)SC
→ C/C=C(/CO)CCBr.C=S: Ea = 178 ± 3 kJ/mol   ΔE +97 ± 3 kJ/mol
→ C/C=C(/CCBr)SC.C=O: Ea = 190 ± 3 kJ/mol   ΔE +61 ± 3 kJ/mol  (loss of formaldehyde)
→ C/C=C(\CO)SC.C=CBr: Ea = 253 ± 3 kJ/mol   ΔE +104 ± 3 kJ/mol
→ Br.C=CC(C=C)(CO)SC: Ea = 259 ± 3 kJ/mol   ΔE +83 ± 3 kJ/mol  (loss of hydrogen bromide)
→ C/C=C(/CO)SC.C=CBr: Ea = 264 ± 3 kJ/mol   ΔE +96 ± 3 kJ/mol
→ CS[C@@]1(CCBr)CO[C@@H]1C: Ea = 300 ± 3 kJ/mol   ΔE +22 ± 3 kJ/mol
→ CSC1(CCBr)CCOC1: Ea = 312 ± 3 kJ/mol   ΔE -39 ± 3 kJ/mol
→ C=CC(CCBr)SC.C=O: Ea = 369 ± 3 kJ/mol   ΔE +71 ± 3 kJ/mol  (loss of formaldehyde)

* * *

From CSC1=CCC(N)N1
→ CSC(=N)CCC=N: Ea = 199 ± 2 kJ/mol   ΔE +8 ± 2 kJ/mol
→ CSC1=CCC=N1.N: Ea = 204 ± 2 kJ/mol   ΔE +46 ± 2 kJ/mol  (loss of ammonia)
→ CS/C(N)=C/CC=N: Ea = 244 ± 2 kJ/mol   ΔE +31 ± 2 kJ/mol
→ CSC(=N)/C=C\CN: Ea = 268 ± 2 kJ/mol   ΔE +41 ± 2 kJ/mol
→ CSc1ccc[nH]1.N: Ea = 274 ± 2 kJ/mol   ΔE -24 ± 2 kJ/mol  (loss of ammonia)
→ C[SH+]C1=CCC(N)[N-]1: Ea = 294 ± 2 kJ/mol   ΔE +261 ± 2 kJ/mol  ([1,3] hydrogen shift)

* * *

From CNC[C@@H]1N[C@H]1C
→ C=CC(N)CNC: Ea = 294 ± 2 kJ/mol   ΔE -33 ± 2 kJ/mol
→ C.CNCC1C=N1: Ea = 423 ± 9 kJ/mol   ΔE +133 ± 2 kJ/mol  (loss of methane)
→ CC1C=N1.CNC: Ea = 472 ± 2 kJ/mol   ΔE +146 ± 2 kJ/mol  (loss of dimethylamine)

* * *

From CC(=O)SCC1CC1=O
→ C=C(O)/C=C/SC(C)=O: Ea = 181 ± 3 kJ/mol   ΔE -71 ± 3 kJ/mol
→ C=C1CC1=O.CC(O)=S: Ea = 225 ± 3 kJ/mol   ΔE +153 ± 3 kJ/mol
→ C[C@@]1(O)OC2=C[C@@H]2CS1: Ea = 242 ± 3 kJ/mol   ΔE +143 ± 3 kJ/mol

* * *

From CC1(Cl)CON1N=O
→ CC(Cl)(C[O-])N=[N+]=O: Ea = 67 ± 9 kJ/mol   ΔE +55 ± 9 kJ/mol  (ring opening)
→ C=C(Cl)CO/N=N/O: Ea = 169 ± 2 kJ/mol   ΔE -58 ± 2 kJ/mol
→ CC(Cl)(CN=O)N=O: Ea = 208 ± 9 kJ/mol   ΔE -9 ± 2 kJ/mol

* * *

From CN1NCCC(=O)S1
→ C/N=[NH+]\CCC(=O)[S-]: Ea = 154 ± 2 kJ/mol   ΔE +90 ± 2 kJ/mol  (ring opening)
→ CN(S)NCC=C=O: Ea = 282 ± 2 kJ/mol   ΔE +106 ± 2 kJ/mol
→ C=NNCCC(=O)S: Ea = 306 ± 2 kJ/mol   ΔE -12 ± 2 kJ/mol

* * *

From CC(C=S)C(=O)CCN
→ CC(C=S)/C(O)=C/CN: Ea = 200 ± 3 kJ/mol   ΔE +26 ± 3 kJ/mol
→ C/C(C=S)=C(/O)CCN: Ea = 239 ± 3 kJ/mol   ΔE -15 ± 3 kJ/mol  ([1,3] hydrogen shift)
→ C[C@@H]1/C(=C\CN)O[C@H]1S: Ea = 262 ± 3 kJ/mol   ΔE +85 ± 3 kJ/mol
→ C=CC(=O)CCN.C=S: Ea = 284 ± 9 kJ/mol   ΔE +122 ± 3 kJ/mol
→ CC(C=S)/C(O)=C\CN: Ea = 294 ± 3 kJ/mol   ΔE +54 ± 3 kJ/mol  ([1,3] hydrogen shift)
→ C=N.CC(=O)C(C)C=S: Ea = 432 ± 3 kJ/mol   ΔE +96 ± 3 kJ/mol

* * *

From C[C@@H]1NOCC[C@@]1(N)Cl
→ CC1NOCCC1=N.Cl: Ea = 111 ± 3 kJ/mol   ΔE +77 ± 3 kJ/mol  (loss of hydrogen chloride)
→ CC1NOCC=C1N.Cl: Ea = 150 ± 3 kJ/mol   ΔE +92 ± 3 kJ/mol  (loss of hydrogen chloride)
→ C=CC(N)(Cl)CCON: Ea = 306 ± 3 kJ/mol   ΔE +89 ± 3 kJ/mol
→ C=C[C@@](N)(Cl)[C@H](C)NO: Ea = 339 ± 3 kJ/mol   ΔE +63 ± 3 kJ/mol
→ CN[C@@H]1OCC[C@@]1(N)Cl: Ea = 368 ± 3 kJ/mol   ΔE -95 ± 3 kJ/mol